Computed reactions and their energies (gas phase, electronic energies; reactants and products apart; closed-shell steps only)

{
 "reactant": "CN1OC1C1CC1",
 "reactions_kcal_mol": [
  {
   "product": "CNC(=O)C1CC1",
   "reaction_energy": -68.9,
   "error": 0.5
  },
  {
   "product": "C/[N+]([O-])=C/C1CC1",
   "reaction_energy": -9.6,
   "error": 0.5,
   "type": "ring opening"
  },
  {
   "product": "C=NC(O)C1CC1",
   "reaction_energy": -40.6,
   "error": 0.5
  },
  {
   "product": "CN(O)C=C1CC1",
   "reaction_energy": 7.5,
   "error": 0.5
  }
 ]
}

{
 "reactant": "C=CC(CO)CO",
 "reactions_kcal_mol": [
  {
   "product": "C/C=C/CO.C=O",
   "reaction_energy": 18.4,
   "error": 0.3,
   "type": "loss of formaldehyde"
  },
  {
   "product": "C[C@@H]1OC[C@H]1CO",
   "reaction_energy": 6.6,
   "error": 0.3
  },
  {
   "product": "OCC1CCOC1",
   "reaction_energy": -8.2,
   "error": 0.3
  },
  {
   "product": "OC[C@@H]1C[C@H]1CO",
   "reaction_energy": 5.9,
   "error": 0.3
  },
  {
   "product": "C=CCCO.C=O",
   "reaction_energy": 19.4,
   "error": 0.3,
   "type": "loss of formaldehyde"
  }
 ]
}

{
 "reactant": "C1=COPC1.C=C=CN(C)S",
 "reactions_kcal_mol": [
  {
   "product": "CN(S)C#CCC1COPC1",
   "reaction_energy": -16.3,
   "error": 0.8,
   "type": "addition"
  },
  {
   "product": "C#C[C@@H]([C@@H]1CCPO1)N(C)S",
   "reaction_energy": -19.8,
   "error": 0.8,
   "type": "addition"
  }
 ]
}

{
 "reactant": "C=C1NC(O)C=C(S)O1",
 "reactions_kcal_mol": [
  {
   "product": "C=C=N.O=C(S)/C=C\\O",
   "reaction_energy": 12.8,
   "error": 0.6,
   "type": "retro-[4+2] cycloaddition"
  },
  {
   "product": "C=C=N.O=C(S)/C=C/O",
   "reaction_energy": 20.7,
   "error": 0.6,
   "type": "retro-[4+2] cycloaddition"
  },
  {
   "product": "C=C(O)NC(O)C=C=S",
   "reaction_energy": 14.5,
   "error": 0.6
  },
  {
   "product": "C=C(N)O/C(S)=C\\C=O",
   "reaction_energy": 9.3,
   "error": 0.6
  },
  {
   "product": "C=C1N=CC=C(S)O1.O",
   "reaction_energy": 7.0,
   "error": 0.6,
   "type": "loss of water"
  },
  {
   "product": "N=C1CC(S)(/C=C\\O)O1",
   "reaction_energy": 4.1,
   "error": 0.6,
   "type": "[3,3] sigmatropic shift"
  },
  {
   "product": "CC1=NC(O)C=C(S)O1",
   "reaction_energy": -11.6,
   "error": 0.6,
   "type": "[1,3] hydrogen shift"
  }
 ]
}

{
 "reactant": "CC[C@@H](C)[C@@](C)(Cl)Br",
 "reactions_kcal_mol": [
  {
   "product": "Br.C=C(Cl)C(C)CC",
   "reaction_energy": 18.0,
   "error": 0.6,
   "type": "loss of hydrogen bromide"
  },
  {
   "product": "Br.CC/C(C)=C(/C)Cl",
   "reaction_energy": 16.3,
   "error": 0.6,
   "type": "loss of hydrogen bromide"
  },
  {
   "product": "C=C(Br)C(C)CC.Cl",
   "reaction_energy": 17.7,
   "error": 0.6,
   "type": "loss of hydrogen chloride"
  },
  {
   "product": "CC/C(C)=C(\\C)Br.Cl",
   "reaction_energy": 15.2,
   "error": 0.6,
   "type": "loss of hydrogen chloride"
  },
  {
   "product": "CC[C@@](C)(Cl)[C@@H](C)Br",
   "reaction_energy": -4.7,
   "error": 0.6
  },
  {
   "product": "CC[C@@H](C)[C@@H](Cl)CBr",
   "reaction_energy": 0.5,
   "error": 0.6
  }
 ]
}

{
 "reactant": "C/N=c1\\ccoo1",
 "reactions_kcal_mol": [
  {
   "product": "CN1C(=O)C1C=O",
   "reaction_energy": -35.1,
   "error": 0.5,
   "type": "[3,3] sigmatropic shift"
  }
 ]
}

{
 "reactant": "C=C(Cl)C(=O)/C(C)=C\\C",
 "reactions_kcal_mol": [
  {
   "product": "C=C/C(C)=C(\\O)C(=C)Cl",
   "reaction_energy": 6.3,
   "error": 0.6,
   "type": "[1,5] hydrogen shift"
  },
  {
   "product": "C=C[C@@]1(C)C(=O)[C@]1(C)Cl",
   "reaction_energy": 23.1,
   "error": 0.6
  }
 ]
}

{
 "reactant": "COC(=NC(=S)C(=O)Cl)OC",
 "reactions_kcal_mol": [
  {
   "product": "COC(Cl)(N=C=S)OC.[C-]#[O+]",
   "reaction_energy": 3.6,
   "error": 0.8,
   "type": "loss of carbon monoxide"
  },
  {
   "product": "COC(=O)N(C)C(=S)C(=O)Cl",
   "reaction_energy": -25.9,
   "error": 0.8,
   "type": "[1,3] shift of a group"
  }
 ]
}

{
 "reactant": "C#CC(C)Br.CP(C)C=C=O",
 "reactions_kcal_mol": [
  {
   "product": "CC(Br)=C=C/C(O)=C/P(C)C",
   "reaction_energy": -20.1,
   "error": 0.8,
   "type": "addition"
  },
  {
   "product": "CC(Br)=C=CC(=O)CP(C)C",
   "reaction_energy": -29.9,
   "error": 0.8,
   "type": "addition"
  },
  {
   "product": "CC(Br)=C=CC(C=O)P(C)C",
   "reaction_energy": -22.6,
   "error": 0.8,
   "type": "addition"
  }
 ]
}

{
 "reactant": "C[C@@H]1C[C@@](C)(N)[C@@H](C)O1",
 "reactions_kcal_mol": [
  {
   "product": "C=CC[C@@](C)(N)[C@@H](C)O",
   "reaction_energy": 13.7,
   "error": 0.6
  },
  {
   "product": "C=C[C@](C)(N)C[C@@H](C)O",
   "reaction_energy": 13.2,
   "error": 0.6
  },
  {
   "product": "C=C1C[C@@H](C)O[C@@H]1C.N",
   "reaction_energy": 17.7,
   "error": 0.6,
   "type": "loss of ammonia"
  },
  {
   "product": "C/C=C/[C@@](C)(N)[C@@H](C)O",
   "reaction_energy": 10.8,
   "error": 0.7
  },
  {
   "product": "C[C@@H]1C[C@@H](C)[C@@](C)(N)O1",
   "reaction_energy": -5.5,
   "error": 0.6
  }
 ]
}

{
 "reactant": "O=C(O)OC#COC1=NCS1",
 "reactions_kcal_mol": [
  {
   "product": "C=NC(=S)OC#COC(=O)O",
   "reaction_energy": -2.1,
   "error": 0.8,
   "type": "ring opening"
  }
 ]
}

{
 "reactant": "CC([SiH3])CS.NC(O)C#CS",
 "reactions_kcal_mol": [
  {
   "product": "C[C@@H](CS)[SiH2]O[C@H](N)C#CS.[H][H]",
   "reaction_energy": -18.7,
   "error": 0.8
  },
  {
   "product": "C[C@@H]([SiH3])CS/C(S)=C/[C@@H](N)O",
   "reaction_energy": -40.6,
   "error": 0.8,
   "type": "addition"
  }
 ]
}